Loss of bromide: 4 computed examples (gas phase, no zero-point energy; relative to separate molecules; products in contact; closed-shell steps only; machine-learned potential, ±3 kJ/mol)

(barrier, reaction energy; kJ/mol)
C[C@@H]1C(O)=NCO[C@]1(C)Br>>CC1=C(C)C(O)=NC[OH+]1.[Br-]  311  245
C1=NCPC1.CC(S)(Br)CS>>C1=[NH+]CPC1.C=C(S)CS.[Br-]  160  10
C/N=C(\[C@@H](C)N)[C@@H](C)Br>>C=N/C(=C\C)C(C)[NH3+].[Br-]  187  38
CC(Br)N(C)C(N)N>>C=C[NH+](C)C(N)N.[Br-]  304  87